Isomers by computed energy, kJ/mol (gas phase, no zero-point energy; best shapes found; ±2 kJ/mol)

C=C(/N=C/F)C(=O)F  0
O=C=C(CF)/N=C/F  98
O=C1C(CF)=NC1F  121